Easiest reactions found, calculated (gas phase, no zero-point energy; products apart; closed-shell steps only)

CCSC(C)=C=C(C)Cl

| product | barrier (kJ/mol) | reaction energy (kJ/mol) | kind |
|---|---|---|---|
| C=C(C#CC)SCC.Cl | 175 ± 3 | 82 ± 3 | loss of hydrogen chloride |
| C=C.CC(=S)/C=C(\C)Cl | 189 ± 3 | 51 ± 3 | loss of ethylene |
| CC#CC(C)Cl.CC=S | 191 ± 3 | 107 ± 3 |  |
| CC/C(C(C)=S)=C(/C)Cl | 287 ± 3 | -59 ± 3 | [1,3] shift of a group |

NC(=O)ONC=O

| product | barrier (kJ/mol) | reaction energy (kJ/mol) | kind |
|---|---|---|---|
| NC(=O)O/N=C/O | 197 ± 2 | 28 ± 2 | [1,3] hydrogen shift |
| N=C=O.O=CNO | 215 ± 2 | 80 ± 2 | loss of isocyanic acid |
| N=C(O)ONC=O | 231 ± 2 | 85 ± 2 | [1,3] hydrogen shift |
| N=C=O.NC(=O)O | 313 ± 9 | -166 ± 2 | loss of isocyanic acid |